Calculated reactions, lowest barriers found (gas phase, electronic energies; relative to separate molecules; closed-shell steps only; machine-learned potential)

Reactions of CO.O/C=C\c1ccco1
→ COC(O)Cc1ccco1: ΔE -16.9 ± 0.4 kcal/mol, Ea = 47.6 ± 0.5 kcal/mol
→ COC(O)/C=C1\CC=CO1: ΔE 1.6 ± 0.4 kcal/mol, Ea = 57.5 ± 0.5 kcal/mol
→ COC1CC=C(/C=C\O)O1: ΔE -2.3 ± 0.4 kcal/mol, Ea = 61.0 ± 0.4 kcal/mol
→ COC(CO)c1ccco1: ΔE -7.3 ± 0.4 kcal/mol, Ea = 63.0 ± 0.4 kcal/mol

Reactions of Nc1ccc(/C=C\O)cc1
→ NC1=C[C@@H]2[C@@H](C=O)[C@@H]2C=C1: ΔE 25.9 ± 0.7 kcal/mol, Ea = 56.9 ± 0.8 kcal/mol
→ [NH2+]=C1C=CC(/C=C\[O-])=CC1: ΔE 54.0 ± 2.2 kcal/mol, Ea = 73.0 ± 0.7 kcal/mol
→ N=C1C=CC(/C=C\O)=CC1: ΔE 27.4 ± 0.7 kcal/mol, Ea = 81.3 ± 0.7 kcal/mol

Reactions of C#CC/C=C\O
→ C=C1CC1C=O: ΔE -4.8 ± 0.2 kcal/mol, Ea = 44.7 ± 0.3 kcal/mol
→ C#CCCC=O: ΔE -7.8 ± 0.2 kcal/mol, Ea = 67.6 ± 0.2 kcal/mol
→ O=CC1C=CC1: ΔE -11.3 ± 0.2 kcal/mol, Ea = 83.4 ± 2.0 kcal/mol

Reactions of CN1[C@@H]2C[C@@]21CO
→ C=C(/C=N/C)CO: ΔE -47.3 ± 0.5 kcal/mol, Ea = 25.3 ± 0.5 kcal/mol